Isomers, calculated energies in eV (electronic energies, gas phase; best shapes found; from a machine-learned potential)

N#CC/C(=N/O)c1ccccc1 < N#CC/C(=[NH+]/[O-])c1ccccc1 < N#CC/C(N=O)=C1\C=CC=CC1
0.00, 0.37 ± 0.04, 1.72 ± 0.09